Retro-[4+2] cycloaddition: 10 computed examples (electronic energies, gas phase; products apart; closed-shell steps only; from a machine-learned potential)

reaction energy in kcal/mol
C=C(C)C1=NC(Br)N=NC1 | C=C(C)C(=C)/N=C/Br.N#N | -35 ± 1
C=C(C)C1=NC(Br)N=NC1 | C=C(C)C(=C)/N=C\Br.N#N | -37 ± 1
COC1=CCSC(C)O1 | C=CC(=O)OC.CC=S | 9 ± 1
CC1(O)C=C=CCS1 | C#CC=C.CC(O)=S | 5 ± 1
C=NC1=NSN=CO1 | C=NC#N.O=CN=S | 39 ± 2
C=CC1=CCSCO1 | C=CC(=O)C=C.C=S | 30 ± 1
CC12SCCC1=C2Cl | C=C1C(C)=C1Cl.C=S | 38 ± 1
FCCC1=NCOCC1 | C=NC(=C)CCF.C=O | 38 ± 1
C=C(C)C1=NC(Br)N=NC1 | C=C(C)C#N.C=N/N=C/Br | 19 ± 1
C=C1OCNN=C1C | C=C=C(C)N=N.C=O | 53 ± 1